Lowest calculated barriers found (gas phase, no zero-point energy; products apart; closed-shell steps only; from a machine-learned potential)

# CC(C)=C=C=C(C)O

| product | barrier (eV) | reaction energy (eV) | kind |
|---|---|---|---|
| CC(=O)C=C=C(C)C | 1.94 ± 0.02 | -0.88 ± 0.01 | [1,3] hydrogen shift |
| CC#CC(O)=C(C)C | 2.88 ± 0.01 | -0.37 ± 0.01 | [1,3] shift of a group |
| C=C=C=C=C(C)C.O | 3.67 ± 0.02 | 1.14 ± 0.02 | loss of water |
| C.CC(C)=C=C=C=O | 4.00 ± 0.02 | 0.61 ± 0.01 | loss of methane |

# COC([SiH3])(Cl)OC

| product | barrier (eV) | reaction energy (eV) | kind |
|---|---|---|---|
| CO[C]OC.[SiH3]Cl | 0.97 ± 0.02 | 0.55 ± 0.02 |  |
| COC(=[SiH2])OC.Cl | 1.54 ± 0.02 | 1.50 ± 0.02 | loss of hydrogen chloride |
| COC1(Cl)OC[SiH2]1.[H][H] | 3.73 ± 0.02 | 1.29 ± 0.02 | loss of hydrogen |

# O=C1C=CNCC1

| product | barrier (eV) | reaction energy (eV) | kind |
|---|---|---|---|
| C=C.N=CC=C=O | 3.07 ± 0.02 | 2.04 ± 0.02 | retro-[4+2] cycloaddition |
| C=N/C=C\C(=C)O | 3.28 ± 0.02 | 1.21 ± 0.02 |  |
| [O-]C1=CC[NH+]=CC1 | 3.61 ± 0.02 | 2.05 ± 0.02 | hydrogen shift |
| C=N/C=C\C(C)=O | 3.76 ± 0.09 | 1.04 ± 0.02 |  |